Calculated start, saddle point and product (gas phase, no zero-point energy; ±3 kJ/mol)

S=C1C2=CC12Br → S=C=C1C=C1Br (ring opening)

Start (Å)
S -1.870 -1.823 0.434
C -0.854 -0.604 0.292
C -0.712 0.837 0.708
C 0.195 1.139 -0.282
C 0.455 -0.259 -0.273
Br 2.076 -1.084 0.229
H 0.678 2.014 -0.677

Saddle point (Å), 86 kJ/mol above the start
S -2.136 -1.793 0.571
C -1.205 -0.547 0.492
C -0.657 0.660 0.588
C 0.311 1.065 -0.309
C 0.660 -0.243 -0.538
Br 2.260 -0.951 0.155
H 0.735 2.029 -0.530

Product (Å), -31 kJ/mol from the start
S -2.784 -1.422 0.790
C -1.448 -0.676 0.432
C -0.352 -0.066 0.135
C 0.435 1.132 -0.239
C 1.079 0.008 -0.098
Br 2.646 -0.936 -0.136
H 0.392 2.181 -0.455

Changing bonds at start, saddle and product (Å; atoms numbered as listed): C2–C5 1.47, 2.15, 2.67


CSC1NSCCC(P)=C1F → C=S.FC1=CNSCCC1P

Start (Å)
C 0.845 -0.049 -2.654
S -0.141 -1.550 -2.502
C -0.547 -1.533 -0.735
N 0.605 -1.909 0.058
S 0.573 -1.850 1.719
C 0.876 -0.088 2.128
C 0.688 0.808 0.913
C -0.724 0.776 0.382
P -1.744 2.252 0.714
C -1.198 -0.246 -0.328
F -2.475 -0.200 -0.773
H 1.041 0.070 -3.717
H 1.797 -0.129 -2.134
H 0.292 0.815 -2.294
H -1.321 -2.303 -0.653
H 1.493 -1.896 -0.413
H 1.886 0.020 2.520
H 0.166 0.173 2.913
H 1.399 0.526 0.139
H 0.941 1.831 1.201
H -1.421 2.329 2.089
H -2.986 1.620 0.928

Saddle point (Å), 199 kJ/mol above the start
C 0.551 0.383 -2.497
S 0.278 -1.267 -2.535
C -0.637 -1.770 -0.421
N 0.491 -2.214 0.321
S 0.608 -1.900 1.957
C 0.888 -0.087 2.075
C 0.918 0.570 0.708
C -0.443 0.665 0.010
P -1.281 2.277 0.365
C -1.187 -0.528 -0.191
F -2.435 -0.364 -0.665
H -0.056 1.019 -3.134
H 1.545 0.753 -2.265
H -0.074 0.767 -1.213
H -1.301 -2.535 -0.804
H 1.347 -2.297 -0.202
H 1.839 0.077 2.582
H 0.091 0.329 2.691
H 1.621 0.037 0.064
H 1.307 1.584 0.816
H -1.418 2.073 1.759
H -2.607 1.899 0.082

Product (Å), 104 kJ/mol from the start
C 1.301 0.240 -3.211
S 1.180 -1.313 -2.806
C -0.940 -1.720 -0.123
N 0.104 -2.120 0.730
S 0.354 -1.417 2.221
C 1.156 0.174 1.857
C 0.813 0.705 0.474
C -0.680 0.823 0.136
P -1.617 1.757 1.462
C -1.312 -0.452 -0.299
F -2.436 -0.236 -1.025
H 0.914 0.616 -4.152
H 1.771 0.968 -2.555
H -0.759 1.481 -0.736
H -1.506 -2.503 -0.611
H 0.878 -2.608 0.310
H 2.237 0.081 1.952
H 0.808 0.856 2.637
H 1.286 0.069 -0.277
H 1.258 1.699 0.386
H -1.892 0.657 2.302
H -2.874 1.713 0.823

Changing bonds at start, saddle and product (Å; atoms numbered as listed): C1–H14 1.09, 1.48, 3.45; S2–C3 1.81, 2.36, 3.44; C8–H14 2.86, 1.28, 1.10


CN(COC(F)(F)F)N=O → C=NC.O=NOC(F)(F)F

Start (Å)
C 0.257 0.400 0.567
N 0.656 -0.928 0.298
C -0.258 -1.944 -0.187
N 1.983 -1.137 0.288
O 2.299 -2.257 -0.061
O -0.043 1.039 -0.694
C -0.720 2.191 -0.589
F -0.090 3.081 0.185
F -0.865 2.704 -1.793
F -1.937 2.018 -0.055
H 1.084 0.912 1.049
H -0.637 0.415 1.187
H -1.262 -1.535 -0.158
H -0.190 -2.831 0.440
H 0.001 -2.223 -1.206

Saddle point (Å), 192 kJ/mol above the start
C -0.351 0.173 1.132
N 0.205 -0.927 0.828
C -0.471 -2.104 0.346
N 1.756 -0.523 0.053
O 2.029 -1.313 -0.702
O 0.165 0.755 -1.205
C 0.048 2.002 -1.145
F 0.966 2.620 -0.293
F 0.173 2.683 -2.313
F -1.171 2.432 -0.628
H 0.273 1.045 1.283
H -1.422 0.239 1.279
H -1.533 -2.032 0.564
H -0.051 -2.993 0.811
H -0.335 -2.152 -0.734

Product (Å), 125 kJ/mol from the start
C -1.194 0.028 1.333
N -0.650 -0.915 0.684
C -1.475 -2.073 0.394
N 2.021 -0.037 -0.228
O 2.293 -1.103 -0.488
O 1.675 0.740 -1.602
C 1.433 2.028 -1.315
F 2.474 2.622 -0.722
F 1.173 2.676 -2.441
F 0.387 2.184 -0.496
H -0.613 0.914 1.563
H -2.233 -0.010 1.671
H -2.496 -1.978 0.777
H -1.010 -2.955 0.829
H -1.508 -2.219 -0.684

Bond lengths, start to saddle to product (Å; atoms in order): C1–O6 1.44, 2.46, 4.17; N2–N4 1.34, 1.78, 2.96; N4–O6 3.13, 2.40, 1.62